Computed reactions, easiest found (electronic energies, gas phase; reactants and products apart; closed-shell steps only)

reaction, barrier, reaction energy (kcal/mol)
O=C1C2OP12.OCC1(S)C=C1 -> O=CC(=O)P1[C@H]2[C@@H]1[C@@]2(S)CO | 5 ± 1 | -57 ± 1
O=C1C2OP12.OCC1(S)C=C1 -> [O-]C([SH+]C1(CO)C=C1)=P1=CO1 | 23 ± 1 | +23 ± 1
C=C(C)[SiH](N)Cl -> CC(C)=[Si](N)Cl | 76 ± 1 | +27 ± 1
C=C(C)[SiH](N)Cl -> C=CC.N=[SiH]Cl | 77 ± 1 | +58 ± 1
C=C(C)[SiH](N)Cl -> C[C@@]1(Cl)C[Si@H]1N | 85 ± 1 | +52 ± 1
C=C(C)[SiH](N)Cl -> CC1=C[Si]1(N)Cl.[H][H] | 90 ± 1 | +47 ± 1
CC1CCSC(=N)C1 -> CC(CC#N)CCS | 60 ± 1 | +5 ± 1
CC1CCSC(=N)C1 -> C=CCCSC(=C)N | 61 ± 1 | +29 ± 1
CC1CCSC(=N)C1 -> C=CC(C)CC(N)=S | 63 ± 1 | +10 ± 1
CC1CCSC(=N)C1 -> CC1C=C(N)SCC1 | 67 ± 1 | +5 ± 1
CC1CCSC(=N)C1 -> C=CC(C)CC(=N)S | 78 ± 2 | +21 ± 1
CC1CCSC(=N)C1 -> CC(C)CCSC#N | 102 ± 1 | +8 ± 1
C[Si](C)(S)CN.NCSC1CN1 -> C.C[Si@@](S)(CN)NCS[C@H]1CN1 | 52 ± 1 | -14 ± 1
O=C1C2OP1CS2 -> C=POC=S.[C-]#[O+] | 45 ± 1 | +11 ± 1
O=C1C2OP1CS2 -> O=C1SCP2OC12 | 45 ± 1 | -8 ± 1
O=C1C2OP1CS2 -> O=C=PCSC=O | 57 ± 2 | +3 ± 1
O=C1C2OP1CS2 -> O=CC1OP=CS1 | 60 ± 2 | 0 ± 1
O=C1C2OP1CS2 -> O=C1P=CSC1O | 66 ± 1 | +2 ± 1
O=C1C2OP1CS2 -> OC1=P23CSC12O3 | 88 ± 1 | +54 ± 1
C/C(F)=C(\C)S.CNC1=C(C)OO1 -> C/N=C1/OO[C@@]1(C)[C@](C)(F)[C@H](C)S | 32 ± 1 | -37 ± 1
CCNC(=S)C(N)=O -> CC/N=C(/S)C(N)=O | 47 ± 1 | +23 ± 1
CCNC(=S)C(N)=O -> CCNC(=S)C(=N)O | 51 ± 1 | +16 ± 1
CCNC(=S)C(N)=O -> CCNC1(S)NC1=O | 66 ± 1 | +61 ± 1
CCNC(=S)C(N)=O -> CC/N=C(\S)C(N)=O | 84 ± 1 | +12 ± 1
CCNC(=S)C(N)=O -> C=C.NC(=O)C(N)=S | 87 ± 1 | +25 ± 1
C=C1CNN1O.ClC#CC12[CH-][S+]1O2 -> ON1NC[C@@]12CC(Cl)=C=C1OS[C@@H]12 | 23 ± 1 | -27 ± 1
C=C1CNN1O.ClC#CC12[CH-][S+]1O2 -> ON1NCC12CC1[S+]3OC13[C-]=C2Cl | 32 ± 1 | -29 ± 1
C[C@@H]1OCC[C@H]2S[C@@H]2S1 -> C[C@@H]1OCC[C@@H](C=S)S1 | 36 ± 1 | -10 ± 1
C[C@@H]1OCC[C@H]2S[C@@H]2S1 -> CC1OCCC(S)=CS1 | 45 ± 2 | -11 ± 1
C[C@@H]1OCC[C@H]2S[C@@H]2S1 -> CC1OCCC=C(S)S1 | 49 ± 2 | -11 ± 1
C[C@@H]1OCC[C@H]2S[C@@H]2S1 -> C=CS[C@H]1S[C@@H]1CCO | 61 ± 1 | +3 ± 1
C[C@@H]1OCC[C@H]2S[C@@H]2S1 -> C=CCOC(C)SC=S | 71 ± 1 | +5 ± 1
CNC(=N)C(C)CO -> C/C=C(/N)NC.C=O | 41 ± 1 | +35 ± 1
CNC(=N)C(C)CO -> C/N=C(/N)C(C)CO | 54 ± 1 | +6 ± 1
CNC(=N)C(C)CO -> C=C(C)C(=N)NC.O | 73 ± 1 | +13 ± 1
CNC(=N)C(C)CO -> C=O.CCC(=N)NC | 95 ± 1 | +23 ± 1
CNC(=N)C(C)CO -> CCCO.CN=C=N | 103 ± 1 | +28 ± 1
CNC(=N)C(C)CO -> CCCO.CNC#N | 107 ± 1 | +24 ± 1
C=NC1(C)C=CC(C)(C)P1C -> C#N.CC1=CCC(C)(C)P1C | 45 ± 1 | -1 ± 1
C=NC1(C)C=CC(C)(C)P1C -> C=N[C@@]1(C)[C@@H](C=C(C)C)P1C | 67 ± 2 | +17 ± 1
C=NC1(C)C=CC(C)(C)P1C -> C=NC(C)/C=C\C(C)(C)P=C | 92 ± 1 | +28 ± 1
C=NC1(C)C=CC(C)(C)P1C -> C=N[C@@]1(C)C[C@H]2C[C@@]2(C)P1C | 102 ± 1 | +7 ± 1
CNCC1=CC1 -> [CH2-]C1=C[NH+](C)C1 | 46 ± 2 | +21 ± 1